Computed barriers and reaction energies (gas phase, no zero-point energy; products apart; closed-shell steps only)

CN[C:1]1(N)[O:2][CH2:3][S:4]1 → CN[C:1](N)=[O:2].[CH2:3]=[S:4] (retro-[2+2] cycloaddition): broken C1-S4, O2-C3; Ea = 80 ± 2 kJ/mol, ΔE = -45 ± 2 kJ/mol

CN[C:1]1(N)[O:2][CH2:3][S:4]1 → CN[C:1](N)=[S:4].[O:2]=[CH2:3] (retro-[2+2] cycloaddition): broken C1-O2, C3-S4; Ea = 80 ± 2 kJ/mol, ΔE = -22 ± 2 kJ/mol

CO[CH2:1]/C=C(/C)[CH:2](C)[Br:3] → CO/[CH:1]=C\C(C)=[CH:2]\C.[BrH:3] (loss of hydrogen bromide): broken C1-H4, C2-Br3; formed Br3-H4; Ea = 154 ± 3 kJ/mol, ΔE = 69 ± 3 kJ/mol

COC/C=C(/C)[CH:1]([CH3:2])[Br:3] → COC/C=C(/C)[CH:1]=[CH2:2].[BrH:3] (loss of hydrogen bromide): broken C1-Br3, C2-H4; formed Br3-H4; Ea = 183 ± 3 kJ/mol, ΔE = 83 ± 3 kJ/mol

CO[CH2:1]/C=C(/C)[CH:2](C)[Br:3] → CO/[CH:1]=C\C(C)=[CH:2]/C.[BrH:3] (loss of hydrogen bromide): broken C1-H4, C2-Br3; formed Br3-H4; Ea = 202 ± 3 kJ/mol, ΔE = 69 ± 3 kJ/mol

CC(Br)/[C:4](C)=C\[CH2:3][O:2][CH3:1] → C[C@H](Br)[C@H:4](C)C=[CH2:3].[CH2:1]=[O:2] (loss of formaldehyde): broken C1-H5, O2-C3; formed C4-H5; Ea = 209 ± 3 kJ/mol, ΔE = 42 ± 3 kJ/mol

C/C(=C/[CH2:2][O:1]C)[CH:3](C)Br → C/C(C=[CH2:2])=[C:3](/C)Br.C[OH:1] (loss of methanol): broken O1-C2, C3-H4; formed O1-H4; Ea = 287 ± 3 kJ/mol, ΔE = 57 ± 3 kJ/mol

CC(Br)/C(=C\[CH2:2][O:1]C)[CH3:3] → CC(Br)C(C=[CH2:2])=[CH2:3].C[OH:1] (loss of methanol): broken O1-C2, C3-H4; formed O1-H4; Ea = 343 ± 3 kJ/mol, ΔE = 62 ± 3 kJ/mol

C[CH:3](/C(Cl)=[CH:4]\F)[CH2:2][CH3:1] → C/[CH:3]=C(/Cl)[CH2:4]F.[CH2:1]=[CH2:2] (loss of ethylene): broken C1-H5, C2-C3; formed C4-H5; Ea = 261 ± 2 kJ/mol, ΔE = 115 ± 2 kJ/mol

CC[CH:1](C)/[C:2](=C\F)[Cl:3] → CC[C:1](C)=[C:2]=CF.[ClH:3] (loss of hydrogen chloride): broken C1-H4, C2-Cl3; formed Cl3-H4; Ea = 318 ± 2 kJ/mol, ΔE = 124 ± 2 kJ/mol

C([C@@H:3]1CCC[C@H:2]1[CH3:1])=[O:4] → C(=[CH:3]\CCC[CH:2]=[CH2:1])/[OH:4] (rearrangement): broken C1-H5, C2-C3; formed O4-H5; Ea = 246 ± 1 kJ/mol, ΔE = 114 ± 1 kJ/mol

C[C@@H]1C[CH2:1][CH2:2][C@H:3]1C=[O:4] → CC(C[CH:1]=[CH2:2])/[CH:3]=C\[OH:4] (rearrangement): broken C1-H5, C2-C3; formed O4-H5; Ea = 281 ± 1 kJ/mol, ΔE = 107 ± 1 kJ/mol

C[C@@H:1]1[CH2:2]CC[C@H:3]1C=[O:4] → C/[CH:1]=[CH:2]\CC/[CH:3]=C\[OH:4] (rearrangement): broken C1-C3, C2-H5; formed O4-H5; Ea = 286 ± 1 kJ/mol, ΔE = 101 ± 1 kJ/mol

C[C@@H]1CC[CH2:1][C@H:2]1[CH:3]=O → CC1CC[CH:1]=[CH:2]1.O=[CH2:3] (loss of formaldehyde): broken C1-H4, C2-C3; formed C3-H4; Ea = 312 ± 1 kJ/mol, ΔE = 127 ± 1 kJ/mol

C[C@@H]1CC[CH2:1][C@H:2]1[CH:3]=O → CC(CC[CH3:1])[CH:2]=[C:3]=O (rearrangement): broken C1-C2, C3-H4; formed C1-H4; Ea = 423 ± 2 kJ/mol, ΔE = 65 ± 1 kJ/mol